Addition: 25 computed examples (electronic energies, gas phase; relative to the pair in contact; closed-shell steps only)

(barrier, reaction energy; kcal/mol)
- C=C/C=C/C(C)C.[OH-] → [CH2-]/C=C\C(O)C(C)C: 7.9 ± 0.3, -5.2 ± 0.3
- C=C(C)c1ccccc1.[CH2-]C#N → [CH2-]C(C)(CC#N)c1ccccc1: 17.8 ± 0.9, 12.8 ± 0.8
- C=C/C=C/O.CC(=O)[O-] → C=CCC(O)OC(=C)[O-]: 58.7 ± 0.4, 25.8 ± 0.4
- C=C(C)C(F)(F)F.C=[OH+] → CC(C)(C=[OH+])C(F)(F)F: 14.0 ± 0.6, -21.8 ± 0.6
- C=CC=C.O=P([O-])(O)O → C=CC(C)OP(=O)([O-])O: 36.1 ± 0.6, -6.2 ± 0.6
- C=CC.C=[NH2+] → C=[NH+]CCC: 37.3 ± 0.4, -22.6 ± 0.4
- C=C/C=C\CC#N.[C-]#N → [CH2-]C(C#N)/C=C\CC#N: 34.0 ± 0.6, 28.1 ± 0.6
- C=C/C=C\CF.[CH2-]C#N → [CH2-]/C=C\C(CF)CC#N: 7.8 ± 0.7, -15.7 ± 0.6
- C=C/C=C/CC#N.[CH2-]C#N → C=C[CH-]C(CC#N)CC#N: 7.0 ± 0.7, -9.5 ± 0.7
- C=C/C=C\C(F)F.CC#[O+] → C=C=[O+]C(CC=C)C(F)F: 45.7 ± 0.7, 30.2 ± 0.7
- C=C(C)CCl.[OH-] → [CH2-]C(C)(O)CCl: 12.6 ± 0.4, 10.3 ± 0.4
- C=C(C)P(C)C.C=[NH2+] → C=C(C)[P+](C)(C)CN: 10.3 ± 0.6, -31.7 ± 0.6
- C=C/C=C/Oc1ccccc1.[NH4+] → C=CC([NH3+])COc1ccccc1: 40.7 ± 0.8, -11.7 ± 0.8
- C=C/C=C/COC.[OH-] → C=C[CH-]C(O)COC: 8.6 ± 0.3, -2.4 ± 0.3
- C=C/C=C\Cl.[CH2-]C#N → C=CC([CH-]Cl)CC#N: 22.0 ± 0.6, 0.2 ± 0.6
- C=CC/C=C/C.[OH-] → C=CC[CH-]C(C)O: 18.0 ± 0.3, 10.9 ± 0.3
- C/C=C\c1cccs1.C=[NH2+] → C=CC(C[NH3+])c1cccs1: 13.8 ± 0.7, -19.8 ± 0.7
- C#C/C=C/C.C=[O+]C → C#CC(C=C)C[OH+]C: 6.4 ± 0.3, -10.8 ± 0.3
- C=CC=C.C=[NH2+] → C=C[CH+]CCN: 6.2 ± 0.4, 4.9 ± 0.4
- C/C=C/CF.C=[O+]C → C=CC(CF)C[OH+]C: 4.6 ± 0.6, -17.9 ± 0.6
- C/C=C/CC#N.CC#[O+] → C/C=C/C(C#N)C(C)=[OH+]: 68.2 ± 0.7, -17.3 ± 0.6
- C=C/C=C/C(C)(C)C.C=[NH2+] → C=[NH+]C(/C=C\C)C(C)(C)C: 16.6 ± 0.8, -22.9 ± 0.7
- C/C=C\Br.O=[N+]=O → C=CC(Br)[N+](=O)O: 10.0 ± 0.5, -19.9 ± 0.5
- C=CC/C=C/C.C=[NH2+] → C=CCC(C=C)C[NH3+]: 7.1 ± 0.6, -24.0 ± 0.6
- C=CC.C=[NH2+] → CC(C)C=[NH2+]: 20.9 ± 0.4, -33.1 ± 0.4